Retro-[4+2] cycloaddition, calculated (electronic energies, gas phase; products apart; closed-shell steps only; machine-learned potential, ±3 kJ/mol)

(barrier, reaction energy; kJ/mol)
ClC1C=COCC1 → C=C.O=C/C=C/Cl: 242, 136
C[C@@H]1O[C@H](F)OC=C1F → C/C=C(\F)C=O.O=CF: 146, 19
CC1=CC(=O)C(N)CO1 → C=CN.CC(=O)C=C=O: 239, 122
CC(N)(S)OC1=CNOCO1 → C=O.CC(N)(S)OC(=O)C=N: 54, -151
CSC1=NOC=C=N1 → CSC#N.N#CC=O: 14, -276
CC1SN=C=NC1=O → CC=S.N#CN=C=O: 90, -33
CC=C=C1SCOC=C1C → C=S.CC=C=C=C(C)C=O: 209, 154
C=CN1CNCC=C1C → C=C/N=C(\C)C=C.C=N: 194, 132
C/N=C/N1C=C=C(OC)NC1 → C#CC(=N)OC.C=N/C=N/C: 171, 59
ClC#CC1=CSCCO1 → C=C.O=C(C#CCl)C=S: 205, 139